Calculated barriers (electronic energies, gas phase; closed-shell steps only)

{"reactant": "CC1=CC(CC=S)N=C1C", "reactions_kj_mol": [{"product": "C=CSC1(C)C=CN=C1C", "barrier": 119, "error": 3, "type": "[3,3] sigmatropic shift"}, {"product": "CC1=C(C)C(CC=S)C=N1", "barrier": 189, "error": 3, "type": "[1,5] shift of a group"}, {"product": "CC1=C(C)[N-]C(CC#[S+])C1", "barrier": 232, "error": 9, "type": "[1,4] hydrogen shift"}, {"product": "C=C=S.CC1=CC=NC1C", "barrier": 269, "error": 3}, {"product": "CC1=C(C)[C@@H]2C(=S)C[C@@H]2N1", "barrier": 274, "error": 3}]}

{"reactant": "C=CB(CNC)SC", "reactions_kj_mol": [{"product": "C=CB([S-])C[NH+](C)C", "barrier": 253, "error": 2, "type": "[1,4] shift of a group"}, {"product": "CSB1CN(C)C1C", "barrier": 307, "error": 2}, {"product": "CSB1CCCNC1", "barrier": 324, "error": 3}]}